Calculated start, saddle point and product (gas phase, no zero-point energy; ±0.6 kcal/mol)

N#C/C=C/C([SiH3])C[SiH3] → N#CC[C@H]1[SiH2][C@H]1C[SiH3]

Start (Å)
N -2.428 3.696 -0.350
C -1.895 2.679 -0.196
C -1.257 1.417 -0.000
C 0.053 1.252 -0.230
C 0.827 -0.002 -0.007
Si 1.860 0.226 1.562
C -0.006 -1.292 0.100
Si -0.814 -1.839 -1.508
H -1.891 0.607 0.332
H 0.622 2.113 -0.564
H 1.550 -0.098 -0.825
H 0.943 0.255 2.717
H 2.789 -0.915 1.692
H 2.625 1.486 1.499
H -0.755 -1.202 0.891
H 0.647 -2.114 0.412
H -1.461 -3.151 -1.313
H 0.239 -1.961 -2.537
H -1.824 -0.873 -1.976

Saddle point (Å), 56.5 kcal/mol above the start
N -1.721 3.780 0.827
C -1.354 2.689 0.706
C -0.868 1.334 0.590
C 0.130 1.060 -0.389
C 0.812 -0.202 -0.206
Si 1.575 0.418 1.519
C -0.004 -1.488 -0.060
Si -0.812 -1.998 -1.680
H -1.651 0.593 0.725
H 0.625 1.876 -0.895
H 1.651 -0.332 -0.893
H -0.176 0.974 1.677
H 2.909 -0.216 1.790
H 1.867 1.866 1.346
H -0.761 -1.388 0.720
H 0.653 -2.296 0.272
H -1.503 -3.292 -1.525
H 0.233 -2.122 -2.716
H -1.786 -0.973 -2.107

Product (Å), 11.7 kcal/mol from the start
N -1.046 4.026 0.334
C -0.976 2.878 0.221
C -0.859 1.426 0.069
C 0.575 1.029 -0.236
C 1.011 -0.458 -0.052
Si 1.794 0.741 1.127
C -0.001 -1.524 0.339
Si -1.010 -2.127 -1.125
H -1.540 1.111 -0.724
H 0.943 1.478 -1.152
H 1.660 -0.774 -0.864
H -1.212 0.970 0.994
H 3.196 1.146 0.980
H 1.251 0.785 2.492
H -0.668 -1.173 1.129
H 0.523 -2.384 0.762
H -1.922 -3.218 -0.727
H -0.090 -2.621 -2.170
H -1.812 -1.026 -1.698

Changing bonds at start, saddle and product (Å; atoms numbered as listed): Si6–H12 1.48, 1.84, 3.02; C3–H12 3.68, 1.34, 1.09; C4–Si6 2.74, 2.48, 1.85